Calculated relative energies of isomers, kcal/mol (gas phase, no zero-point energy; best shapes found; machine-learned potential, ±0.4 kcal/mol)

N/C=C\C=S  0.0
C1=CSNC1  12.9
S=CC1CN1  27.0
C1=S=NCC1  31.3
C=C[CH-][S+]=N  35.9